Computed reactions and their energies (electronic energies, gas phase; products apart; from a machine-learned potential)

Reactions of CC[Si]1(C)C(=O)SC1=S

| product | reaction energy (kJ/mol) | kind |
|---|---|---|
| CC[Si]1(C)SC1=S.[C-]#[O+] | 23 ± 3 | loss of carbon monoxide |

Reactions of CC1=CC(N)BO1

| product | reaction energy (kJ/mol) | kind |
|---|---|---|
| CC1=[O+][BH2-]C(N)=C1 | -14 ± 2 | [1,2] hydrogen shift |
| C=C=CC(N)BO | 83 ± 2 |  |

Reactions of C=CC1C2=C1C2

| product | reaction energy (kJ/mol) | kind |
|---|---|---|
| C=CC#CC=C | -290 ± 1 |  |